Calculated barriers (gas phase, no zero-point energy; relative to separate molecules; closed-shell steps only)

product, barrier (kJ/mol)

# CC(C)=NO.CPCCNO
C.CPCCNO/C(C)=N/O	417 ± 3
# C/C=C(/N)SCC
C=C.CCC(N)=S	176 ± 2
C/C=C(/[NH-])[SH+]CC	265 ± 2
CC=C=N.CCS	282 ± 2
CCC(C)C(N)=S	287 ± 9